Computed reactions, easiest found (electronic energies, gas phase; reactants and products apart; from a machine-learned potential, ±3 kJ/mol)

reactant: COP(=O)(OC)OCCC(=O)O.F
product: COP(O)(F)(OC)OCCC(=O)O
barrier: 62 kJ/mol
reaction energy: 6 kJ/mol

reactant: COP(=O)(OC)OCCC(=O)O.F
product: CCOP(=O)(OC)OC.O=C(O)F
barrier: 349 kJ/mol
reaction energy: 23 kJ/mol

reactant: COP(=O)(OC)OCCC(=O)O.F
product: COP(=O)(OC)OCCF.O[C]O
barrier: 459 kJ/mol
reaction energy: 257 kJ/mol

reactant: CCS/C(=C\O)OC(C)CCl
product: C/C=C\Cl.CCSC(=O)CO
barrier: 191 kJ/mol
reaction energy: 2 kJ/mol

reactant: CCS/C(=C\O)OC(C)CCl
product: CC.CC(CCl)OC(=S)C=O
barrier: 230 kJ/mol
reaction energy: 19 kJ/mol

reactant: CCS/C(=C\O)OC(C)CCl
product: C=C(C)O/C(=C/O)SCC.Cl
barrier: 295 kJ/mol
reaction energy: 84 kJ/mol

reactant: CCS/C(=C\O)OC(C)CCl
product: C=CCCl.CCS/C(O)=C\O
barrier: 309 kJ/mol
reaction energy: 81 kJ/mol

reactant: CCS/C(=C\O)OC(C)CCl
product: C=C.CC(CCl)O/C(S)=C/O
barrier: 330 kJ/mol
reaction energy: 118 kJ/mol